Calculated reaction energies (gas phase, no zero-point energy; products apart; machine-learned potential, ±0.4 kcal/mol)

O=[C:3]1[O:2][CH2:1][CH:4]1c1ccco1 → O=[C:3]=[O:2].c1coc([CH:4]=[CH2:1])c1 (retro-[2+2] cycloaddition): broken C1–O2, C3–C4; energy change -17.5 kcal/mol

O=[C:1]1OC[CH:2]1c1cc[cH:3]o1 → O=[C:1]1OC[CH:2]=C2C=C[CH:3]1O2 ([1,5] shift of a group): broken C1–C2; formed C1–C3; energy change 31.4 kcal/mol

O=[C:2]1[O:1]C[CH:3]1c1ccco1 → O=[C:2]=[C:3](C[OH:1])c1ccco1 (rearrangement): broken O1–C2, C3–H4; formed O1–H4; energy change 14.3 kcal/mol

c1coc([CH:2]2COC2=[O:1])c1 → c1coc([C:2]2=C([OH:1])OC2)c1 ([1,3] hydrogen shift): broken C2–H3; formed O1–H3; energy change 27.0 kcal/mol